Calculated reactions, lowest barriers found (gas phase, electronic energies; reactants and products apart; closed-shell steps only)

**C[C@](N)(O)[C@]1(C)C=NCO1**
→ CC(=O)C1(C)C=NCO1.N: barrier 171 ± 3 kJ/mol, energy change 43 ± 3 kJ/mol
→ CC(=N)C1(C)C=NCO1.O: barrier 240 ± 3 kJ/mol, energy change 62 ± 3 kJ/mol
→ CC(=N)O.CC1C=NCO1: barrier 394 ± 3 kJ/mol, energy change 57 ± 3 kJ/mol
**OCC1CNSC1**
→ C=C1CNSC1.O: barrier 305 ± 2 kJ/mol, energy change 51 ± 2 kJ/mol
→ C=C(CO)CSN: barrier 320 ± 2 kJ/mol, energy change 38 ± 2 kJ/mol
→ C=C(CO)CNS: barrier 343 ± 2 kJ/mol, energy change 77 ± 2 kJ/mol
→ C1CNSC1.C=O: barrier 394 ± 2 kJ/mol, energy change 84 ± 2 kJ/mol
→ OC1CCNSC1: barrier 400 ± 2 kJ/mol, energy change -26 ± 2 kJ/mol
→ C=NSCCCO: barrier 438 ± 2 kJ/mol, energy change 55 ± 2 kJ/mol
**CS[C@@H]1[C@@H](P)[C@]1(N)C(P)=S**
→ CS[C@@H]1[C@@H](P)[C@]1(N)C(=P)S: barrier 147 ± 3 kJ/mol, energy change -3 ± 3 kJ/mol
**C=CC1CON1.COC1(N)OS1**
→ C[C@@H](CO[C@@]1(N)OS1)[C@H]1CON1: barrier 390 ± 4 kJ/mol, energy change -110 ± 4 kJ/mol
**C/N=N/C/C(N)=N\C**
→ C=NNC.CN=C=N: barrier 195 ± 2 kJ/mol, energy change 97 ± 2 kJ/mol
**BCC(C)=O.NC(N)CS**
→ BCC(C)(O)SCC(N)N: barrier 166 ± 3 kJ/mol, energy change -31 ± 3 kJ/mol
→ BC.CC(=O)SCC(N)N: barrier 250 ± 3 kJ/mol, energy change -29 ± 3 kJ/mol
→ CC(=O)C[BH2-][SH+]/C=C\N.N: barrier 254 ± 3 kJ/mol, energy change -48 ± 3 kJ/mol
→ C[BH2-]O/C(C)=[S+]/CC(N)N: barrier 277 ± 3 kJ/mol, energy change -60 ± 3 kJ/mol
→ BCC(C)OSCC(N)N: barrier 372 ± 3 kJ/mol, energy change 32 ± 3 kJ/mol
**C=C1NC(C)ON1CN**
→ C=N.CC1=NOC(C)N1: barrier 155 ± 3 kJ/mol, energy change 23 ± 3 kJ/mol
→ CC1=NC(C)ON1CN: barrier 269 ± 3 kJ/mol, energy change -63 ± 3 kJ/mol
→ C=C(/N=C/C)N(O)CN: barrier 276 ± 3 kJ/mol, energy change 37 ± 3 kJ/mol
→ C=CNC(=C)N(O)CN: barrier 292 ± 3 kJ/mol, energy change 52 ± 3 kJ/mol
**N=C/C(N)=C\Cl.NC#C/N=C\O**
→ N=C=C(/N=C\O)C(N)/C(N)=C\Cl: barrier 73 ± 4 kJ/mol, energy change -128 ± 4 kJ/mol
→ N=C=C(N)C(Cl)N(C#CN)CO: barrier 281 ± 4 kJ/mol, energy change 34 ± 4 kJ/mol
**C/N=C(\C)C/N=C\N=N**
→ C/N=C(C)/C=N\C=N/N: barrier 119 ± 3 kJ/mol, energy change -37 ± 3 kJ/mol
→ CN/C(C)=C/N=C\N=N: barrier 229 ± 3 kJ/mol, energy change -27 ± 3 kJ/mol
→ C=C(CNC=[N+]=N)[N-]C: barrier 231 ± 3 kJ/mol, energy change 154 ± 9 kJ/mol
**C/C=N/C(O)(Br)CC(C)=O**
→ Br.C/C=N/C(=O)CC(C)=O: barrier 109 ± 3 kJ/mol, energy change 35 ± 3 kJ/mol
→ CC(=O)C/C(O)=N\C(C)Br: barrier 117 ± 3 kJ/mol, energy change -20 ± 3 kJ/mol
→ C/C=N/C(=O)Br.C=C(C)O: barrier 152 ± 3 kJ/mol, energy change 90 ± 3 kJ/mol
→ C=C(C)OC(C)/N=C(\O)Br: barrier 208 ± 3 kJ/mol, energy change 79 ± 3 kJ/mol
→ C=C(O)CC(O)(Br)/N=C/C: barrier 312 ± 3 kJ/mol, energy change 57 ± 3 kJ/mol
→ C=CNC(O)(Br)CC(C)=O: barrier 319 ± 3 kJ/mol, energy change 14 ± 3 kJ/mol
**C1NN[C@@H]2OOC[C@H]12**
→ O=C[C@@H]1CNN[C@@H]1O: barrier 175 ± 9 kJ/mol, energy change -230 ± 2 kJ/mol
→ O=CCCNNC=O: barrier 182 ± 3 kJ/mol, energy change -253 ± 2 kJ/mol
→ OOCC1C=NNC1: barrier 250 ± 2 kJ/mol, energy change 11 ± 2 kJ/mol
**C=CNCC(C)C**
→ C=C(C)C.CC=N: barrier 246 ± 2 kJ/mol, energy change 56 ± 2 kJ/mol
→ C/C=N/CC(C)C: barrier 263 ± 2 kJ/mol, energy change -22 ± 2 kJ/mol
→ CC1NCC1(C)C: barrier 407 ± 2 kJ/mol, energy change 19 ± 2 kJ/mol
→ C=CN=C.CCC: barrier 431 ± 2 kJ/mol, energy change 94 ± 2 kJ/mol
→ CC1(C)CCNC1: barrier 445 ± 3 kJ/mol, energy change -48 ± 2 kJ/mol
→ C=CNC(C)CC: barrier 476 ± 2 kJ/mol, energy change -2 ± 2 kJ/mol